Computed barriers for different R in [R]C=O with hydroxyborane (addition) (electronic energies, gas phase; relative to separate molecules; lowest routes found; from a machine-learned potential, ±0.5 kcal/mol)

R = carboxy: BO.O=CC(=O)O → BOC(O)C(=O)O

barrier, reaction energy (kcal/mol)
R = chloro, 43, -5
R = allyl, 37, -11
R = carboxy, 40, -12
R = 4-chlorophenyl, 38, -6
R = cyclobutyl, 37, -11
R = tert-butyl, 37, -10